Calculated reactions, lowest barriers found (gas phase, no zero-point energy; products apart)

Reactions of C=CCCC(C=C)C(C)C

| product | reaction energy (kcal/mol) | barrier (kcal/mol) |
|---|---|---|
| CC1CC=C(C(C)C)CC1 | -26.5 ± 0.4 | 49.6 ± 0.4 |
| C=C1CCC(C(C)C)CC1 | -24.0 ± 0.4 | 61.5 ± 2.0 |
| C=CC(C(C)C)C1CCC1 | +3.3 ± 0.4 | 81.6 ± 2.0 |

* * *

Reactions of C=CCCC(C=C)CC

| product | reaction energy (kcal/mol) | barrier (kcal/mol) |
|---|---|---|
| CCC1=CCCCCC1 | -20.3 ± 0.4 | 49.1 ± 0.4 |
| CCC1=CCC(C)CC1 | -26.1 ± 0.4 | 50.1 ± 0.4 |
| CC[C@H]1CC=CC[C@@H]1C | -23.5 ± 0.4 | 50.4 ± 0.4 |
| C=C.C=CCC/C=C/C | +24.6 ± 0.4 | 59.1 ± 0.4 |
| C=C.C=CCC/C=C\C | +25.9 ± 0.4 | 61.1 ± 0.4 |
| C=C.C=CC/C=C\CC | +26.2 ± 0.4 | 80.6 ± 2.0 |
| C=C[C@H]1CC[C@@H](CC)C1 | -16.7 ± 0.4 | 98.8 ± 0.5 |
| C=CC1CCCCCC1 | -14.5 ± 0.4 | 104.6 ± 0.4 |
| C=C.C=CCCCC=C | +26.9 ± 0.4 | 109.3 ± 0.6 |

* * *

Reactions of C=C[C@H](F)C[C@@H](Br)C=C

| product | reaction energy (kcal/mol) | barrier (kcal/mol) |
|---|---|---|
| C=CC(F)C/C=C/CBr | +0.3 ± 0.6 | 48.0 ± 2.1 |
| FC1CCCC=C(Br)C1 | -19.4 ± 0.6 | 51.9 ± 0.6 |
| F[C@@H]1C[C@@H](Br)[C@H]2CC[C@H]21 | -16.5 ± 0.6 | 52.6 ± 2.1 |
| FC1=CCCCC(Br)C1 | -19.9 ± 0.6 | 53.0 ± 0.6 |
| C=C/C=C/C(Br)C=C.F | +10.3 ± 0.6 | 59.1 ± 0.6 |
| C=C=CCC(Br)C=C.F | +24.8 ± 0.6 | 78.0 ± 0.6 |

* * *

Reactions of C=CCCC([SiH3])C=C

| product | reaction energy (kcal/mol) | barrier (kcal/mol) |
|---|---|---|
| [SiH3]C1=CCCCCC1 | -21.3 ± 0.6 | 47.0 ± 0.6 |
| C=CC.C=CC(=C)[SiH3] | +18.0 ± 0.6 | 53.0 ± 0.6 |
| C=CCC[C@H]1[SiH2][C@H]1C | +9.2 ± 0.6 | 53.4 ± 0.6 |
| C=C[C@H]([SiH3])[C@@H]1C[C@H]1C | +3.2 ± 0.6 | 78.8 ± 0.6 |
| [SiH3][C@H]1CC[C@@H]2C[C@H]1C2 | -12.7 ± 0.6 | 80.4 ± 0.6 |
| C=CC1CCCC[SiH2]1 | -27.8 ± 0.6 | 85.7 ± 0.6 |